O[SiH2]Cl with 9 partners: lowest calculated barriers found (gas phase, electronic energies; reactants and products apart)

| partner | products | barrier (eV) | reaction energy (eV) |
|---|---|---|---|
| pyrrole | O[Si@@H](Cl)[C@@H]1C=CCN1 | 1.50 ± 0.02 | -0.16 ± 0.02 |
| phenol | O[SiH](Cl)C1(O)C=CCC=C1 | 1.94 ± 0.03 | 0.24 ± 0.03 |
| formonitrile oxide | O[SiH2]O/N=C\Cl | 1.07 ± 0.02 | -1.07 ± 0.02 |
| ozone | OOO[SiH](O)Cl | 0.70 ± 0.02 | -3.59 ± 0.02 |
| vinyl alcohol | O[SiH2]CC(O)Cl | 1.36 ± 0.02 | 0.20 ± 0.02 |
| boron trifluoride | F.FB(F)O[SiH2]Cl | 0.82 ± 0.02 | 0.11 ± 0.02 |
| 2-methoxybutadiene | C=CC(C)(OC)O[SiH2]Cl | 1.32 ± 0.03 | -0.57 ± 0.03 |
| hydrogen cyanide | O[SiH2]/N=C\Cl | 1.60 ± 0.02 | 0.25 ± 0.02 |
| nitrone | CN(O)CO[SiH2]Cl | 0.43 ± 0.02 | -0.55 ± 0.02 |